Substituent effects on [R]C1C=CC2=CC=CC21 ([1,7] hydrogen shift), computed (gas phase, electronic energies; closed-shell steps only; lowest routes found; from a machine-learned potential, ±0.7 kcal/mol)

R = trifluoromethyl: FC(F)(F)[C@H]1C=CC2=CC=C[C@H]21 → FC(F)(F)C1CC=C2C=CC=C21

barrier, kcal/mol
Br[C@H]1C=CC2=CC=C[C@H]21 → BrC1CC=C2C=CC=C21: 79.2
C1=C[C@H]2C(=C1)C=C[C@H]2C1CCC1 → C1=CC2=CCC(C3CCC3)C2=C1: 79.9
FC(F)(F)O[C@H]1C=CC2=CC=C[C@H]21 → FC(F)(F)OC1CC=C2C=CC=C21: 80.0
FC[C@H]1C=CC2=CC=C[C@H]21 → FCC1CC=C2C=CC=C21: 80.9
FC(F)(F)[C@H]1C=CC2=CC=C[C@H]21 → FC(F)(F)C1CC=C2C=CC=C21: 81.8
FC(F)[C@H]1C=CC2=CC=C[C@H]21 → FC(F)C1CC=C2C=CC=C21: 82.6